Calculated reactions, lowest barriers found (gas phase, electronic energies; products apart; from a machine-learned potential)

product, barrier, reaction energy (kJ/mol)

Start: CC#CC(C)OCC(=O)Cl
CC=C=CC.O=CC(=O)Cl	190 ± 3	+63 ± 3
C/C=C1/OC(Cl)=COC1C	259 ± 9	-19 ± 3
CC1=C2[C@H](C)OC[C@@]2(Cl)O1	262 ± 3	+51 ± 3
CC1=C=C(C)C(O)(Cl)CO1	273 ± 3	+72 ± 3
CC=C=C(C)OCC(=O)Cl	282 ± 3	+2 ± 3  ([1,3] shift of a group)
C=C=C=CC.O=C(Cl)CO	314 ± 3	+108 ± 3
CC#CC(C)O/C=C(/O)Cl	321 ± 3	+94 ± 3  ([1,3] hydrogen shift)